Computed reactions, easiest found (gas phase, electronic energies; reactants and products apart; closed-shell steps only; from a machine-learned potential)

**C#N.N=C=NCC=O**
- N=C=N/C=C\OC=N: activation energy 36.2 ± 0.6 kcal/mol, ΔE -3.7 ± 0.6 kcal/mol  (addition)
- N=CC(=N)/N=C/C=O: activation energy 41.3 ± 0.6 kcal/mol, ΔE -6.6 ± 0.6 kcal/mol  (addition)

**CCCN=C=N.CNC**
- CCCNC#N.CNC: activation energy 15.3 ± 0.6 kcal/mol, ΔE -3.8 ± 0.6 kcal/mol  (hydrogen shift, carried by another molecule)

**CSC1C=C(C)C1**
- C=C(C)/C=C/SC: activation energy 30.0 ± 0.5 kcal/mol, ΔE -9.8 ± 0.5 kcal/mol  (ring opening)
- C=S.CC1C=CC1: activation energy 47.3 ± 0.5 kcal/mol, ΔE 31.1 ± 0.5 kcal/mol
- C=C1C=CC1.CS: activation energy 66.8 ± 0.6 kcal/mol, ΔE 26.9 ± 0.5 kcal/mol  (loss of methanethiol)
- CC1=CC=C1.CS: activation energy 71.3 ± 0.5 kcal/mol, ΔE 59.7 ± 0.5 kcal/mol  (loss of methanethiol)
- C=C=CC(C)SC: activation energy 79.7 ± 2.1 kcal/mol, ΔE 6.1 ± 0.5 kcal/mol

**C=CC=C.N=C=NCc1ccc(Cl)cc1**
- C/C=C\CC(N=C=N)c1ccc(Cl)cc1: activation energy 37.4 ± 1.1 kcal/mol, ΔE -25.4 ± 1.1 kcal/mol  (addition)

**BrCC1CCCN=N1**
- BrCC1CCC1.N#N: activation energy 45.3 ± 2.1 kcal/mol, ΔE -36.7 ± 0.6 kcal/mol  (loss of nitrogen)
- BrCC1=NN=CCC1.[H][H]: activation energy 61.2 ± 0.6 kcal/mol, ΔE 22.9 ± 0.6 kcal/mol  (loss of hydrogen)
- C1=NN=CCC1.CBr: activation energy 75.6 ± 0.6 kcal/mol, ΔE 15.4 ± 0.6 kcal/mol  (loss of bromomethane)
- C=N/N=C(\CC)CBr: activation energy 107.9 ± 0.6 kcal/mol, ΔE 4.2 ± 0.6 kcal/mol
- CC/C=N\N=C\CBr: activation energy 108.6 ± 0.6 kcal/mol, ΔE 4.8 ± 0.6 kcal/mol

**C[C@H]1[C@@H](O)[C@@H](N)C=C[C@H]1C**
- C[C@@H](C=O)[C@H](C)C/C=C/N: activation energy 61.8 ± 0.7 kcal/mol, ΔE 11.7 ± 0.7 kcal/mol
- C[C@H]1[C@@H](O)[C@@H]([NH3+])[C-]=C[C@H]1C: activation energy 74.0 ± 0.7 kcal/mol, ΔE 72.3 ± 0.7 kcal/mol  ([1,3] hydrogen shift)
- C[C@H]1[C@@H](C)[C@H]2O[C@@H]1C[C@@H]2N: activation energy 77.8 ± 0.7 kcal/mol, ΔE -1.6 ± 0.7 kcal/mol
- C[C@H]1[C@@H](O)[C@H]2N[C@H]2C[C@H]1C: activation energy 83.5 ± 0.7 kcal/mol, ΔE 13.1 ± 0.7 kcal/mol
- C[C@H]1[C@@H](O)[C-]([NH3+])C=C[C@H]1C: activation energy 88.2 ± 0.7 kcal/mol, ΔE 54.6 ± 0.7 kcal/mol
- CC[C@H](C)/C=C\[C@H](N)C=O: activation energy 91.0 ± 0.7 kcal/mol, ΔE 15.6 ± 0.7 kcal/mol
- C[C@@H](C=O)[C@H](C)/C=C\CN: activation energy 93.7 ± 0.7 kcal/mol, ΔE 15.4 ± 0.7 kcal/mol
- C[C@@H](CO)[C@H](C)/C=C\C=N: activation energy 108.1 ± 0.7 kcal/mol, ΔE 19.9 ± 0.7 kcal/mol

**N#CN(F)N1NO1.O=C1SNC1=S**
- N=C(SC1=NSC1=O)N(F)N1NO1: activation energy 14.9 ± 0.9 kcal/mol, ΔE -12.2 ± 0.9 kcal/mol  (addition)

**C[C@H](C=O)[C@H]1C=N1**
- C/C=C/OC1C=N1: activation energy 46.3 ± 0.5 kcal/mol, ΔE 13.3 ± 0.5 kcal/mol  ([3,3] sigmatropic shift)
- C/C=C\OC1C=N1: activation energy 47.7 ± 0.5 kcal/mol, ΔE 13.8 ± 0.5 kcal/mol  ([3,3] sigmatropic shift)
- C/C=C\C=N/C=O: activation energy 50.1 ± 0.5 kcal/mol, ΔE -28.3 ± 0.5 kcal/mol
- CC1=CO[C@H]2N[C@@H]12: activation energy 54.3 ± 0.5 kcal/mol, ΔE -13.2 ± 0.5 kcal/mol
- C1=NC1.C=CC=O: activation energy 55.6 ± 0.5 kcal/mol, ΔE 24.5 ± 0.5 kcal/mol

**CSC1(N)COB(N=S)C1**
- C=C(N)COB(N=S)SC: activation energy 23.4 ± 2.1 kcal/mol, ΔE -1.2 ± 2.1 kcal/mol
- CS.N=C1COB(N=S)C1: activation energy 52.2 ± 2.1 kcal/mol, ΔE 18.4 ± 2.1 kcal/mol  (loss of methanethiol)
- C/[S+]=C1\C=[B-](N=S)OC1.N: activation energy 57.8 ± 2.1 kcal/mol, ΔE 12.1 ± 2.1 kcal/mol  (loss of ammonia)

**C#CCCN=C=N.C=COC**
- COCCC=C=CCN=C=N: activation energy 33.5 ± 0.8 kcal/mol, ΔE -20.3 ± 0.8 kcal/mol  (addition)
- COC(C)C=C=CCN=C=N: activation energy 39.2 ± 0.8 kcal/mol, ΔE -22.9 ± 0.8 kcal/mol  (addition)
- C#CCCN=C=NC(C)OC: activation energy 39.7 ± 0.8 kcal/mol, ΔE -20.9 ± 0.8 kcal/mol  (addition)
- C.N=C=NCC=C=CCC=O: activation energy 67.7 ± 2.1 kcal/mol, ΔE -23.8 ± 0.8 kcal/mol

**C=NC(=C)C(=O)C(C)O**
- CC(O)C(=O)C1=NCC1: activation energy 38.7 ± 0.7 kcal/mol, ΔE 3.1 ± 0.6 kcal/mol  (ring closure (ring of 4))
- C=N[C@]1(C)C[C@H](O)C1=O: activation energy 65.0 ± 2.1 kcal/mol, ΔE 8.7 ± 0.6 kcal/mol
- C=CO.C=NC(C)=C=O: activation energy 68.6 ± 0.6 kcal/mol, ΔE 34.3 ± 0.6 kcal/mol
- C=C1C(=O)C(O)CN1C: activation energy 78.3 ± 2.1 kcal/mol, ΔE -11.2 ± 0.6 kcal/mol
- C=C1C(=O)C(C)ON1C: activation energy 83.1 ± 2.1 kcal/mol, ΔE 23.9 ± 0.6 kcal/mol

**N=C=NCc1cccs1.c1ccoc1**
- N=C=NC[C@]12C=C[C@H](S1)[C@H]1OC=C[C@H]12: activation energy 35.2 ± 1.0 kcal/mol, ΔE 5.6 ± 1.0 kcal/mol  ([4+2] cycloaddition)
- N=C(/N=C/c1cccs1)C1C=COC1: activation energy 45.8 ± 1.0 kcal/mol, ΔE -11.6 ± 1.0 kcal/mol  (addition)
- N=C=NCc1sccc1C1C=CCO1: activation energy 56.4 ± 1.0 kcal/mol, ΔE -4.0 ± 1.0 kcal/mol  (addition)
- N=C(NCc1cccs1)C1C=C=CO1: activation energy 81.3 ± 1.0 kcal/mol, ΔE 47.0 ± 1.0 kcal/mol  (addition)